Computed reactions and barriers (electronic energies, gas phase; relative to the pair in contact; closed-shell steps only; ±3 kJ/mol)

reactant: C[C+:4](C)[CH3:5].NC(C[CH:1]=[O:2])=[O:3]
product: C[C:4]1(C)[CH:1]([O:2][CH3:5])CC(=[NH2+])[O:3]1
bonds: broken C4-C5; formed C1-C4, O2-C5, O3-C4
barrier: 480 kJ/mol
reaction energy: -106 kJ/mol